Calculated reaction path (electronic energies, gas phase; from a machine-learned potential, ±0.4 kcal/mol)

C=CC1(OCC)CCC1 → CC=C1CCC1.CC=O (loss of acetaldehyde)

Reactant (Å):
C 2.446 -0.128 -0.105
C 1.457 0.716 0.181
C 0.044 0.364 0.538
O -0.872 1.183 -0.161
C -0.770 1.166 -1.578
C -1.343 -0.088 -2.211
C -0.178 0.461 2.062
C 0.060 -1.062 2.154
C -0.264 -1.152 0.648
H 3.444 0.235 -0.305
H 2.295 -1.198 -0.141
H 1.658 1.783 0.211
H -1.332 2.039 -1.906
H 0.271 1.301 -1.885
H -0.744 -0.967 -1.980
H -1.366 0.026 -3.295
H -2.361 -0.259 -1.862
H -1.221 0.714 2.248
H 0.474 1.129 2.619
H 1.103 -1.294 2.358
H -0.572 -1.624 2.835
H -1.329 -1.304 0.487
H 0.298 -1.848 0.029

Transition state (Å), 46.8 kcal/mol above it:
C 1.735 0.398 -1.062
C 1.485 0.796 0.257
C 0.373 0.246 0.878
O -0.970 1.036 -0.223
C -0.765 0.952 -1.502
C -1.275 -0.268 -2.242
C -0.094 0.491 2.290
C 0.017 -1.041 2.517
C 0.004 -1.228 0.976
H 2.508 0.897 -1.634
H 1.593 -0.648 -1.318
H 1.827 1.766 0.595
H -0.843 1.901 -2.045
H 0.563 0.826 -1.633
H -0.893 -1.180 -1.785
H -0.965 -0.244 -3.287
H -2.364 -0.301 -2.202
H -1.132 0.820 2.286
H 0.508 1.157 2.905
H 0.978 -1.314 2.947
H -0.784 -1.516 3.077
H -1.005 -1.409 0.613
H 0.696 -1.945 0.538

Product (Å), at +0.8 kcal/mol:
C 1.851 0.189 -1.642
C 1.443 0.845 -0.360
C 0.838 0.216 0.644
O -2.549 0.542 0.503
C -2.060 0.824 -0.566
C -1.962 -0.124 -1.720
C 0.439 0.625 2.047
C 0.448 -0.882 2.420
C 0.469 -1.233 0.907
H 2.927 0.269 -1.802
H 1.588 -0.868 -1.644
H 1.672 1.900 -0.244
H -1.651 1.835 -0.740
H 1.369 0.660 -2.501
H -2.401 -1.083 -1.463
H -0.913 -0.248 -1.991
H -2.471 0.303 -2.585
H -0.570 1.037 2.077
H 1.117 1.284 2.586
H 1.373 -1.173 2.912
H -0.399 -1.250 2.992
H -0.530 -1.476 0.541
H 1.167 -1.999 0.575

Changing bonds at start, saddle and product (Å; atoms numbered as listed): C3-O4 1.41, 1.91, 3.40; C5-H14 1.09, 1.34, 3.94; C1-H14 3.15, 1.37, 1.09